Easiest reactions found, calculated (electronic energies, gas phase; products apart; closed-shell steps only; ±0.7 kcal/mol)

**C[C@]1(N)CNOCC[C@@H]1Cl**

| product | barrier (kcal/mol) | reaction energy (kcal/mol) |
|---|---|---|
| C[C@](N)(C=N)[C@@H](Cl)CC=O.[H][H] | 62.0 | -0.7 |
| C[C@](N)(C=N)[C@@H](Cl)CCO | 62.2 | -23.7 |
| C=C1CNOCCC1Cl.N | 80.9 | 19.4 |
| CC(=N)CNOCCCCl | 105.6 | 12.0 |
| CNOCCC(Cl)C(C)=N | 105.7 | 13.9 |

---

**CC[SiH2][BH2-][N+]1=NC(O)BC1**

| product | barrier (kcal/mol) | reaction energy (kcal/mol) |
|---|---|---|
| BN1CBC(O)N1[SiH2]CC | 23.0 | -32.5 |